Easiest computed reactions found for C=C(C)CN, by partner (gas phase, electronic energies; relative to separate molecules; closed-shell steps only)

- boron trifluoride → C/C(=C/[B-](F)(F)F)C[NH3+] (barrier 31.0 ± 0.6 kcal/mol, reaction energy 4.9 ± 0.6 kcal/mol)
- isoprene → C=CC(C)(C)C/C(C)=C\N (barrier 38.1 ± 0.7 kcal/mol, reaction energy -23.6 ± 0.7 kcal/mol)
- methanethiol → CSC(C)(C)CN (barrier 43.4 ± 0.5 kcal/mol, reaction energy -24.2 ± 0.5 kcal/mol)
- methanol → COC(C)(C)CN (barrier 50.4 ± 0.5 kcal/mol, reaction energy -17.6 ± 0.5 kcal/mol)
- water → CC(C)(O)CN (barrier 52.4 ± 0.4 kcal/mol, reaction energy -18.3 ± 0.4 kcal/mol)
- trimethylphosphine → CCC(C)(CN)P(C)C (barrier 71.5 ± 2.1 kcal/mol, reaction energy -17.9 ± 0.7 kcal/mol)